Calculated relative energies of isomers, kJ/mol (gas phase, no zero-point energy; best shapes found; ±2 kJ/mol)

CB1O[C@@H](C)C(=O)[C@@]1(C)O < CB1O[C@@H](C)C(=O)[C@]1(C)O < C[BH-]1[O+]=C(C)C(=O)C1(C)O < C=C1[OH+][BH-](C)C(C)(O)C1=O < C[BH2-]/[O+]=C(/C)C(=O)C(C)=O
0, 3, 162, 229, 250

C=COC#CC(=S)NC(=O)O < C=COC#CC(=S)N=C(O)O < C=COC#C/C(S)=N/C(=O)O
0, 53, 54

C/C=C(/C)C=N < C=C/C(C)=C\N < CC1=CNC1C < C=C1[C@@H](C)[C@@H]1N
0, 8, 78, 117

C[C@@H]1C(=O)NN[Si@H]1O < C/C(C(=N)O)=[Si](/N)O < CC1=C(O)NN[SiH]1O < C[C@@]1(C(=N)O)N[Si@H]1O < CC1=C([O-])[NH2+]N[SiH]1O < C[C@@H]1C(O)=[NH+]N[Si@H]1[O-] < CC1=C([OH2+])[N-]N[SiH]1O
0, 17, 51, 73, 109, 187, 327

C/C=C(\CC)C1CCCN1 < C/C=C(/C=N/CCC)CC < C=NC(CC)/C(=C/C)CC
0, 13, 49

C=C/N=C/CF < C=C=NCCF ≈ C=C1NCC1F < N=C1CC1CF < C#CC(N)CF < C=C1NC1CF < C=[C-]/[NH+]=C\CF < C=[C-]/[NH+]=C/CF
0, 27, 27, 59, 61, 83, 203, 207